Computed activation energies (electronic energies, gas phase; closed-shell steps only)

reaction, barrier (eV)
N#C[C@](F)(Br)O[C@H]1CO1>>CC(=O)OC(F)(Br)C#N  2.58 ± 0.09
N#C[C@](F)(Br)O[C@H]1CO1>>N#CC(F)(Br)OCC=O  2.69 ± 0.09
NOC(Cl)/N=C/C(=O)O>>N=O.O=C(O)C/N=C\Cl  2.09 ± 0.03
NOC(Cl)/N=C/C(=O)O>>[NH3+]O/C(Cl)=N/C=C(\[O-])O  2.49 ± 0.03
C=C1[C@H]2O[C@@]12Cl>>C=C=CC(=O)Cl  0.55 ± 0.02
C=C1[C@H]2O[C@@]12Cl>>C=C=C(Cl)C=O  0.78 ± 0.02
C=C1[C@H]2O[C@@]12Cl>>ClCC1=C2OC12  2.54 ± 0.02
C[C@]12O[C@H]1[C@]2(O)CC(=O)Cl>>CC(=O)/C=C(/O)CC(=O)Cl  0.83 ± 0.03
C[C@]12O[C@H]1[C@]2(O)CC(=O)Cl>>C/C(C=O)=C(\O)CC(=O)Cl  0.86 ± 0.03
C[C@]12O[C@H]1[C@]2(O)CC(=O)Cl>>CC1(C(=O)CC(=O)Cl)[CH-][OH+]1  1.60 ± 0.03